Calculated reactions (gas phase, electronic energies; relative to separate molecules; closed-shell steps only; from a machine-learned potential)

# C[C@]1(Cl)CCC[C@H](F)C1
  CC1=CCCC(F)C1.Cl   barrier 214 ± 3 kJ/mol  (loss of hydrogen chloride)
  CC1=CC(F)CCC1.Cl   barrier 216 ± 3 kJ/mol  (loss of hydrogen chloride)
  C=C1CCCC(F)C1.Cl   barrier 222 ± 3 kJ/mol  (loss of hydrogen chloride)
  CC1(Cl)C=CCCC1.F   barrier 263 ± 3 kJ/mol  (loss of hydrogen fluoride)
  F[C@H]1CCC[C@H](CCl)C1   barrier 303 ± 3 kJ/mol

# C[C@H]1C2=C(O)[C@@H]21
  C/C=C1C=C/1O   barrier 152 ± 1 kJ/mol  (ring opening)
  CC1=CC(O)=C1   barrier 194 ± 1 kJ/mol
  CC1[C@H]2C(=O)[C@H]12   barrier 211 ± 1 kJ/mol  ([1,3] hydrogen shift)
  CC1CC1=C=O   barrier 238 ± 1 kJ/mol

# C[SiH](N)CC/C(=C\N)CCF
  C=C/C(=C/N)CC[SiH](C)N.F   barrier 258 ± 3 kJ/mol  (loss of hydrogen fluoride)
  C[Si@H](N)CC[C@H](C=N)CCF   barrier 297 ± 3 kJ/mol  ([1,3] hydrogen shift)

# CC(CF)OS(C)(=O)=O.NN
  CC(CF)OS(C)(=O)(O)NN   barrier 211 ± 3 kJ/mol  (addition)

# CC(C)(F)C(=O)C(=N)N
  CC(C)(F)C(=O)N[C]N   barrier 203 ± 3 kJ/mol  ([1,2] shift of a group)
  CC(C)(F)C1(O)NC1=N   barrier 224 ± 3 kJ/mol
  CC(C)(F)C1(O)N=C1N   barrier 246 ± 9 kJ/mol
  C=C(C)C(=O)C(=N)N.F   barrier 259 ± 3 kJ/mol  (loss of hydrogen fluoride)
  CC(C)(F)C(=O)C#N.N   barrier 269 ± 3 kJ/mol  (loss of ammonia)

# C/C=C/C(C)F.CC1(C)NC1=N
  C[C@@H](C[C@H](C)F)NC1=NC1(C)C   barrier 157 ± 4 kJ/mol  (addition)